Computed barriers and reaction energies (gas phase, no zero-point energy; reactants and products apart; closed-shell steps only; ±0.6 kcal/mol)

CSCO[CH3:1].F[B:2](F)[F:3] → CSCO[CH2:1][B:2](F)F.[FH:3] (exchange): broken C1–H4, B2–F3; formed C1–B2, H4–F3; barrier 69.3 kcal/mol   energy change 32.8 kcal/mol